Loss of methanethiol, calculated reaction energy (gas phase, no zero-point energy; products apart; closed-shell steps only; ±0.6 kcal/mol)

(reaction energy; kcal/mol)
CSC1NC(Cl)=NO1 → CS.Clc1ncon1: -3
C/C(N)=C(\C)C(=O)CS → CC(=N)C(C)=C=O.CS: +30
CSCC(Cl)CCO → C=C(Cl)CCO.CS: +23
C/C=C(/C)SC → C=C=CC.CS: +37
CC[C@@H](C)[C@@](C)(N)CS → CC/C(C)=C(/C)N.CS: +18